Calculated reaction energies (gas phase, no zero-point energy; products apart; closed-shell steps only; machine-learned potential, ±1.1 kcal/mol)

reaction, reaction energy (kcal/mol)
NC(=O)[C@@H]1NC(=O)[C@@H]1Oc1ccccc1 >> N=C=O.NC(=O)/C=C\Oc1ccccc1  4.6
NC(=O)[C@@H]1NC(=O)[C@@H]1Oc1ccccc1 >> NC(=O)[C@@H]1N=C(O)[C@@H]1Oc1ccccc1  15.0
NC(=O)[C@@H]1NC(=O)[C@@H]1Oc1ccccc1 >> O=C1N[C@@H]2C=CC=C[C@H]2O[C@H]2C(=O)N[C@@H]12  30.5